Loss of hydrogen chloride, calculated (electronic energies, gas phase; products apart; closed-shell steps only; machine-learned potential, ±0.6 kcal/mol)

barrier, reaction energy in kcal/mol
C/C=C(\Cl)C(N)(Cl)C#N | C/C=C(\Cl)C(=N)C#N.Cl | 26 | 8
C/C(F)=C/[Si@@H](C)[C@](C)(N)Cl | C/C(F)=C/[Si](C)=C(\C)N.Cl | 41 | 42
CC[C@@]1(N)O[C@H](Cl)CC[SiH2]1 | CC[C@]12N[C@H](CC[SiH2]1)O2.Cl | 57 | 27
C=NCC(C)(Cl)CC | C=N/C=C(\C)CC.Cl | 51 | 16
ClC1CC=CC1 | C1=CCC=C1.Cl | 54 | 14
CCC(=O)CN(Cl)CO | CCC(=O)/C=N/CO.Cl | 51 | -10
C[C@@H]1C=C(O)[C@@](C)(Cl)[C@H](C)C1 | CC1=CC(O)=C(C)C(C)C1.Cl | 43 | 16
C[C@@H]1NC[C@@](F)(Cl)O1 | CC1NC=C(F)O1.Cl | 43 | 29
CNC/C(C)=N/CSCl | CNC/C(C)=N/C=S.Cl | 60 | 4
C[C@@H]1C=C(O)[C@@](C)(Cl)[C@H](C)C1 | CC1=C(C)C(O)=CC(C)C1.Cl | 46 | 17
C/C(Cl)=C(\[SiH3])NP | CC([SiH3])=C=NP.Cl | 63 | 18
CC[C@@](C)(CCCl)[C@](C)(O)F | C=C[C@](C)(CC)[C@](C)(O)F.Cl | 59 | 18